[R]C=CCOC=C (loss of acetylene): calculated barriers against R (electronic energies, gas phase; products apart; closed-shell steps only; lowest routes found; machine-learned potential)

R = isopropyl: C=COC/C=C/C(C)C → C#C.CC(C)/C=C/CO

R,barrier / kcal/mol,reaction energy / kcal/mol
cyclobutyl,79.4 ± 0.4,+31.6 ± 0.4
cyclopropyl,81.5 ± 0.4,+34.0 ± 0.4
isopropyl,81.8 ± 0.4,+34.0 ± 0.4
hydroxy,82.1 ± 0.3,+33.8 ± 0.3
ethynyl,82.4 ± 0.3,+33.7 ± 0.3
methoxymethyl,82.6 ± 0.4,+34.1 ± 0.4
methoxy,83.3 ± 0.3,+33.8 ± 0.3
trifluoromethyl,84.1 ± 0.7,+34.2 ± 0.7